Loss of methanol, calculated barrier and reaction energy (gas phase, electronic energies; products apart; closed-shell steps only; from a machine-learned potential)

barrier, reaction energy in eV
C#CSC(=O)C(C)(O)OC | C#CSC(=O)C(C)=O.CO | 1.91 ± 0.03 | 0.59 ± 0.03
C=C(C)C1(OC)C=CNC1 | C=C(C)C1=CC=NC1.CO | 2.02 ± 0.03 | 0.07 ± 0.03
COC1(N)CN=C(F)S1 | CO.N=C1CN=C(F)S1 | 2.38 ± 0.03 | 0.58 ± 0.03
CNC(CC[SiH3])OC | C/N=C/CC[SiH3].CO | 2.55 ± 0.02 | 0.63 ± 0.02
COC/N=C\CO | C=N/C=C/O.CO | 2.79 ± 0.02 | 0.48 ± 0.02
CO[C@H](C)P(S)O[C@](C)(N)S | C=CP(S)OC(C)(N)S.CO | 2.97 ± 0.03 | 0.76 ± 0.03
COC(C)C#CBr | C=CC#CBr.CO | 3.08 ± 0.02 | 0.70 ± 0.02
COC(CF)C(N)N | CO.NC(N)/C=C/F | 3.22 ± 0.02 | 0.81 ± 0.02
O=C(CO)C(S)CO | CO.O=C(C=S)CO | 3.26 ± 0.02 | 1.32 ± 0.02
COCCOCO | C=COCO.CO | 3.36 ± 0.01 | 0.64 ± 0.01
COC(CF)C(N)N | CO.NC(N)/C=C\F | 3.44 ± 0.02 | 0.80 ± 0.02
COCCOCO | CO.COCC=O | 3.58 ± 0.01 | 0.64 ± 0.01